Isomers by computed energy, kcal/mol (gas phase, no zero-point energy; best shapes found; machine-learned potential, ±0.6 kcal/mol)

| isomer | energy |
|---|---|
| C=C/N=C(\Br)C(C)CCl | 0.0 |
| C=CN/C(Br)=C(/C)CCl | 8.8 |
| C/C=N/[C@@]1(Br)C[C@H]1CCl | 10.8 |
| C/C=N/[C@@]1(Br)[C@H](C)[C@@H]1Cl | 13.8 |

| isomer | energy |
|---|---|
| C#C/C(=N\CC)S/N=[NH+]\[NH-] | 0.0 |
| C#C/C(=N\CC)S/N=[NH+]/[NH-] | 0.5 |
| C=C=C(/N=C/C)SN1NN1 | 26.7 |
| C#C/C(=N\CC)SN1NN1 | 27.5 |
| C=NC(=C=CC)SN1NN1 | 30.3 |

| isomer | energy |
|---|---|
| CC1NCN(C)S1 | 0.0 |
| CC1CN(CN)S1 | 12.1 |
| C=CSN(C)CN | 15.3 |

| isomer | energy |
|---|---|
| C/C=C(/CO)C(=O)CO | 0.0 |
| C=C/C(CO)=C(\O)CO | 10.3 |
| C/C=C(CO)\C(O)=C/O | 11.9 |
| CC1OC/C1=C(\O)CO | 22.1 |